Isomers by computed energy, eV (gas phase, electronic energies; best shapes found; ±0.02 eV)

BO[C@H](C)[C@H]1C=CCC1  0.00
BOCCC1C=CCC1  0.17
[BH3-][O+]1C[C@@H]1[C@H]1C=CCC1  2.65

CC(=O)OC1(C)CC=[O+]C1  0.00
CC(=O)/[O+]=C(/C)CC1CO1  1.04
CC(=[OH+])O/C(C)=C/C1CO1  1.36